Calculated reactions, lowest barriers found (gas phase, electronic energies; relative to separate molecules; ±0.9 kcal/mol)

{
 "reactant": "CN1C/C1=N\\Cl.ClC12CP1CO2",
 "reactions_kcal_mol": [
  {
   "product": "CN1C/C(=N\\Cl)CC2(Cl)OCP12",
   "barrier": 50.2,
   "reaction_energy": -72.9
  }
 ]
}